Calculated reactions, lowest barriers found (electronic energies, gas phase; products apart, ions in contact; closed-shell steps only; from a machine-learned potential)

# CCC(Cl)[N+](=O)[O-]

| product | barrier (kcal/mol) | reaction energy (kcal/mol) |
|---|---|---|
| C/C=C\Cl.O=NO | 49.4 ± 0.5 | 14.7 ± 0.5 |
| C/C=C/Cl.O=NO | 49.7 ± 0.5 | 15.2 ± 0.5 |
| CCC(Cl)ON=O | 62.0 ± 0.5 | -3.4 ± 0.5 |
| ON1OCCC1Cl | 62.4 ± 0.5 | 6.3 ± 0.5 |
| CC/C(Cl)=[N+](/[O-])O | 64.8 ± 0.5 | 13.1 ± 0.5 |

* * *

# CCC(Cl)C(N)=O

| product | barrier (kcal/mol) | reaction energy (kcal/mol) |
|---|---|---|
| CCC(Cl)C(=N)O | 47.2 ± 0.5 | 12.6 ± 0.5 |
| C/C=C/C(N)=O.Cl | 55.7 ± 0.5 | 16.8 ± 0.5 |
| C/C=C/C(=N)O.Cl | 57.0 ± 0.5 | 27.4 ± 0.5 |
| CC(Cl)CC(N)=O | 65.0 ± 0.5 | -1.4 ± 0.5 |
| CC/C(Cl)=C(/N)O | 66.6 ± 0.5 | 23.5 ± 0.5 |
| CC(CCl)C(N)=O | 68.8 ± 0.5 | 0.2 ± 0.5 |
| C=C.N/C(O)=C\Cl | 69.1 ± 0.5 | 52.0 ± 0.5 |
| N[C@]1(O)CC[C@@H]1Cl | 87.8 ± 0.5 | 27.1 ± 0.5 |
| CCCCl.N=C=O | 88.9 ± 0.5 | 16.9 ± 0.5 |

* * *

# C#CCC(Cl)CCC(C)(C)C

| product | barrier (kcal/mol) | reaction energy (kcal/mol) |
|---|---|---|
| C#C/C=C/CCC(C)(C)C.Cl | 56.4 ± 0.8 | 17.8 ± 0.8 |
| C#CC/C=C/CC(C)(C)C.Cl | 60.5 ± 0.8 | 19.2 ± 0.8 |
| C=C1C[C@H](Cl)C[C@H]1C(C)(C)C | 79.0 ± 2.1 | -28.1 ± 0.8 |
| C.C#CCC(Cl)CC=C(C)C | 114.3 ± 0.8 | 19.4 ± 0.8 |

* * *

# C#CC(Cl)CCN(C)C

| product | barrier (kcal/mol) | reaction energy (kcal/mol) |
|---|---|---|
| C#C/C=C\C[NH+](C)C.[Cl-] | 58.8 ± 0.6 | 2.5 ± 0.6 |
| C#C/C=C\CN(C)C.Cl | 58.9 ± 0.7 | 14.0 ± 0.6 |
| C=C=CCl.C=CN(C)C | 60.6 ± 0.6 | 21.0 ± 0.6 |
| C#C/C=C/C[NH+](C)C.[Cl-] | 61.7 ± 0.6 | 15.9 ± 0.6 |
| C#CC(Cl)C=C.CNC | 62.9 ± 0.6 | 23.9 ± 0.6 |

* * *

# CCCCCCl

| product | barrier (kcal/mol) | reaction energy (kcal/mol) |
|---|---|---|
| C=CCCC.Cl | 60.9 ± 0.4 | 19.0 ± 0.4 |
| CCCC(C)Cl | 71.0 ± 0.4 | -3.0 ± 0.4 |
| CCC1CC1.Cl | 72.8 ± 0.4 | 24.6 ± 0.4 |
| C=C.CCCCl | 95.2 ± 2.0 | 25.4 ± 0.4 |

* * *

# CCC(Cl)CC(C)=O

| product | barrier (kcal/mol) | reaction energy (kcal/mol) |
|---|---|---|
| CC/C=C/C(C)=O.Cl | 54.8 ± 0.6 | 17.8 ± 0.6 |
| CC/C=C\C(C)=O.Cl | 54.9 ± 0.6 | 20.1 ± 0.6 |
| C/C=C/CC(C)=O.Cl | 58.8 ± 0.6 | 19.8 ± 0.6 |
| CCC(Cl)/C=C(\C)O | 66.5 ± 0.6 | 11.0 ± 0.6 |
| C=C(O)CC(Cl)CC | 70.1 ± 0.6 | 11.4 ± 0.6 |
| C.O=C1CCC(Cl)C1 | 95.8 ± 0.6 | 5.8 ± 0.6 |